Easiest reactions found, calculated (gas phase, no zero-point energy; products apart; ±1.7 kJ/mol)

O=CCC(OC=O)=C(O)O
* O=CO[C@@]1(C(=O)O)C[C@@H]1O, Ea = 55 kJ/mol; ΔE -28 kJ/mol
* O=CC[C@@]1(C(=O)O)O[C@@H]1O, Ea = 101 kJ/mol; ΔE +2 kJ/mol
* O.O=C=C(CC=O)OC=O, Ea = 197 kJ/mol; ΔE +94 kJ/mol
* O=COC(/C=C/O)=C(O)O, Ea = 283 kJ/mol; ΔE +24 kJ/mol